Calculated reactions, lowest barriers found (gas phase, electronic energies; products apart; closed-shell steps only)

Reactant: C=C(C#CN)C1CCC1
Product: C1=CCC1.C=C=C=CN
Barrier: 62 ± 1 kcal/mol
Reaction energy: 35 ± 1 kcal/mol

Reactant: C=C(C#CN)C1CCC1
Product: C=C(C=C=N)C1CCC1
Barrier: 73 ± 1 kcal/mol
Reaction energy: -12 ± 1 kcal/mol

Reactant: CN(O)C#CN=N
Product: C/N=C(\O)[C]N=N
Barrier: 32 ± 1 kcal/mol
Reaction energy: -53 ± 1 kcal/mol

Reactant: CN(O)C#CN=N
Product: CN(O)C(=N)C#N
Barrier: 59 ± 1 kcal/mol
Reaction energy: -74 ± 1 kcal/mol

Reactant: CN(O)C#CN=N
Product: C#CN(C)O.N#N
Barrier: 60 ± 1 kcal/mol
Reaction energy: -57 ± 1 kcal/mol

Reactant: C=C1OC(C)(C)CN1O
Product: C=C(C)CN(O)C(C)=O
Barrier: 49 ± 1 kcal/mol
Reaction energy: -10 ± 1 kcal/mol

Reactant: C=C1OC(C)(C)CN1O
Product: C=C(C)CN(O)C(=C)O
Barrier: 65 ± 1 kcal/mol
Reaction energy: 16 ± 1 kcal/mol

Reactant: C=C1OC(C)(C)CN1O
Product: CC1(C)CC(=O)N(O)C1
Barrier: 67 ± 2 kcal/mol
Reaction energy: -28 ± 1 kcal/mol